Easiest reactions found, calculated (electronic energies, gas phase; products apart; machine-learned potential, ±0.7 kcal/mol)

reaction, barrier, reaction energy (kcal/mol)
N[C@@H]1NC[C@](O)(Cl)[C@@]1(F)Cl -> Cl.N[C@@H]1NCC(=O)[C@@]1(F)Cl | 44 | 12
N[C@@H]1NC[C@](O)(Cl)[C@@]1(F)Cl -> Cl.N[C@@H]1NC=C(O)[C@@]1(F)Cl | 53 | 16
N[C@@H]1NC[C@](O)(Cl)[C@@]1(F)Cl -> N.O[C@]1(Cl)CN=C[C@]1(F)Cl | 55 | 15
N[C@@H]1NC[C@](O)(Cl)[C@@]1(F)Cl -> Cl.NC1=C(F)C(O)(Cl)CN1 | 56 | 13
N[C@@H]1NC[C@](O)(Cl)[C@@]1(F)Cl -> N[C@@H]1N[C@H](Cl)[C@H](O)[C@@]1(F)Cl | 65 | -4
N[C@@H]1NC[C@](O)(Cl)[C@@]1(F)Cl -> N=C[C@](F)(Cl)[C@@](O)(Cl)CN | 74 | 10
N[C@@H]1NC[C@](O)(Cl)[C@@]1(F)Cl -> N[C@@]1(F)NC[C@](O)(Cl)[C@@H]1Cl | 77 | -7
N[C@@H]1NC[C@](O)(Cl)[C@@]1(F)Cl -> N[C@@H]1NC=C(Cl)[C@@]1(F)Cl.O | 82 | 12